Lowest calculated barriers found (gas phase, electronic energies; machine-learned potential)

reaction, reaction energy, barrier (kcal/mol)
N[C@@]12CC[C@@H]1O2>>NC1(C=O)CC1  -20.7 ± 0.4  24.9 ± 0.4
N[C@@]12CC[C@@H]1O2>>NC1=CCC1O  -11.9 ± 0.4  46.9 ± 0.5
N[C@@]12CC[C@@H]1O2>>N=C1CCC1O  -16.2 ± 0.4  56.4 ± 0.4
N[C@@]12CC[C@@H]1O2>>NC1CCC1=O  -24.5 ± 0.4  57.8 ± 2.0
N[C@@]12CC[C@@H]1O2>>NC1(O)C=CC1  -10.2 ± 0.4  66.0 ± 0.4